Loss of acetylene, calculated reaction energy (gas phase, electronic energies; products apart; closed-shell steps only; from a machine-learned potential, ±0.6 kcal/mol)

(reaction energy; kcal/mol)
C=COC#C[SiH2]N(C)O | C#C.CN(O)[SiH2]C=C=O | -0.7
C=CS/C=C(\C)C1OCO1 | C#C.CC(C=S)C1OCO1 | +38.4
C=CC1(CF)CCC=C1C | C#C.CC1=C(CF)CCC1 | +38.2
C=CCN=C=[S+][BH2-]C | C#C.C=N/C=[S+]\[BH2-]C | +51.8
C=C[C@@H](C#N)[C@@H]1P[C@@H]1C | C#C.C[C@H]1P[C@H]1C=C=N | +63.5
C=CC(C#N)OC(C)C | C#C.CC(C)OC=C=N | +67.4
C=CC1(C#N)CC1 | C#C.N=C=C1CC1 | +75.4